Calculated barriers (gas phase, electronic energies; ±0.8 kcal/mol)

CC(=C(\F)N(C)C)/[N:2]=C(\C)[OH:1] → CC(=[O:1])[NH:2]/C(C)=C(/F)N(C)C ([1,3] hydrogen shift): broken O1–H3; formed N2–H3; barrier 32.9 kcal/mol

CC(/N=C(/O)[CH3:1])=[C:2](\F)N(C)C → C/C(=N/C(O)=[CH2:1])[CH:2](F)N(C)C ([1,5] hydrogen shift): broken C1–H3; formed C2–H3; barrier 42.9 kcal/mol

CC(/N=[C:2](\[CH3:1])[OH:3])=C(\F)N(C)C → C/C(N=[C:2]=[O:3])=C(\F)N(C)C.[CH4:1] (loss of methane): broken C1–C2, O3–H4; formed C1–H4; barrier 85.1 kcal/mol

CC(/N=[C:2](\[CH3:1])[OH:3])=C(\F)N(C)C → C/C(N=[C:2]=[CH2:1])=C(\F)N(C)C.[OH2:3] (loss of water): broken C1–H4, C2–O3; formed O3–H4; barrier 86.0 kcal/mol

CN(C)/C(F)=[C:2](\N=C(\O)[CH3:1])[CH3:3] → CN(C)C(F)=[C:2]=NC(O)=[CH2:1].[CH4:3] (loss of methane): broken C1–H4, C2–C3; formed C3–H4; barrier 96.1 kcal/mol